Easiest reactions found, calculated (gas phase, no zero-point energy; reactants and products apart; from a machine-learned potential)

Reactions of BrN=C1CC1.CN(C)C=N

| product | reaction energy (kcal/mol) | barrier (kcal/mol) | kind |
|---|---|---|---|
| CN(C)C1(N(Br)C=N)CC1 | -20.0 ± 0.7 | 29.3 ± 0.7 |  |
| CN(C)/C=N\C1(NBr)CC1 | -16.5 ± 0.7 | 32.1 ± 0.7 | addition |


Reactions of C=C(C#N)C(N)(S)COC

| product | reaction energy (kcal/mol) | barrier (kcal/mol) | kind |
|---|---|---|---|
| C=C(C#N)C([NH3+])([S-])COC | 15.5 ± 0.7 | 34.7 ± 0.7 | [1,3] hydrogen shift |
| C=C(C#N)C(=N)COC.S | 14.7 ± 0.7 | 49.2 ± 0.7 | loss of hydrogen sulfide |
| C=C1C(=N)SC1(N)COC | 6.4 ± 0.7 | 64.2 ± 0.7 |  |
| C=C1[C]NSC1(N)COC | 38.7 ± 0.7 | 65.9 ± 0.7 |  |
| C=CC#N.COCC(N)=S | 4.1 ± 0.7 | 68.3 ± 0.7 |  |
| COC[C@]1(N)SC[C@H]1C#N | -4.2 ± 0.7 | 68.4 ± 2.1 |  |
| C=C1C(=N)NC1(S)COC | 15.3 ± 0.7 | 91.7 ± 0.7 |  |


Reactions of CCC(C#CO)(CO)C(C)=O

| product | reaction energy (kcal/mol) | barrier (kcal/mol) | kind |
|---|---|---|---|
| C=O.CCC(=C=CO)C(C)=O | 8.8 ± 0.5 | 46.0 ± 0.5 | loss of formaldehyde |
| C=C.CC(=O)C(=C=CO)CO | 15.7 ± 0.5 | 57.7 ± 0.4 | loss of ethylene |
| CCC(C=C=O)(CO)C(C)=O | -28.1 ± 0.5 | 64.0 ± 0.4 |  |
| C=C=O.CCC(=C=CO)CO | 21.1 ± 0.5 | 68.6 ± 0.4 | loss of ketene |
| CC[C@]1(C(C)=O)CO[C@@H]1[C]O | 26.3 ± 0.4 | 72.0 ± 0.5 |  |
| C=O.CCC(C#CO)C(C)=O | 20.8 ± 0.5 | 93.5 ± 0.4 | loss of formaldehyde |


Reactions of C=NC(=C)C1(O)OCOC1=O

| product | reaction energy (kcal/mol) | barrier (kcal/mol) | kind |
|---|---|---|---|
| O=C1OCOC1(O)C1=NCC1 | 1.4 ± 0.8 | 38.1 ± 0.8 | ring closure (ring of 4) |
| C=NC(=C)C(=O)C(=O)O.C=O | 21.0 ± 0.8 | 42.5 ± 0.8 | loss of formaldehyde |
| C=NC(=C)C(=O)C(=O)OCO | 4.4 ± 0.8 | 47.8 ± 0.8 |  |
| C=N[C@]1(C)O[C@]12OCOC2=O | 9.3 ± 0.8 | 51.0 ± 0.8 |  |
| C=N/C(C)=C(\O)C(=O)OC=O | -8.3 ± 0.8 | 54.6 ± 0.8 |  |


Reactions of C=C(C)C(C)(C)SCl

| product | reaction energy (kcal/mol) | barrier (kcal/mol) | kind |
|---|---|---|---|
| CC(C)=C(C)CSCl | 0.2 ± 0.6 | 54.7 ± 2.1 | [1,3] shift of a group |
| C=C(C)C(=C)C.SCl | 24.1 ± 0.6 | 59.2 ± 2.1 |  |
| C=C(C)C(C)(Cl)SC | -0.7 ± 0.6 | 59.9 ± 0.6 |  |


Reactions of C=C1O[C@H]2C[C@@H]12.O=c1son(Cl)c1=S

| product | reaction energy (kcal/mol) | barrier (kcal/mol) | kind |
|---|---|---|---|
| O=C1SON(Cl)[C@]1([S-])CC1=[O+][C@H]2C[C@@H]12 | 15.9 ± 1.0 | 18.4 ± 1.0 | addition |


Reactions of C=C1OC=C(C)C1(C)SN

| product | reaction energy (kcal/mol) | barrier (kcal/mol) | kind |
|---|---|---|---|
| Cc1coc(C)c1C.N=S | 25.8 ± 2.1 | 35.4 ± 0.7 |  |
| CC1=CCC(=O)C1(C)SN | -16.9 ± 0.7 | 95.9 ± 2.1 | [1,3] shift of a group |


Reactions of CB1CC1C=O

| product | reaction energy (kcal/mol) | barrier (kcal/mol) | kind |
|---|---|---|---|
| CB1CC=CO1 | -54.8 ± 0.4 | 2.2 ± 0.4 | [1,3] shift of a group |
| C[BH-]1CC1C#[O+] | -4.8 ± 0.4 | 13.4 ± 0.4 | [1,3] hydrogen shift |
| C/B=C/C=C\O | 13.8 ± 0.4 | 29.3 ± 0.4 |  |
| C=BC/C=C\O | 18.0 ± 0.4 | 33.6 ± 0.4 |  |
| CB/C=C\C=O | -5.5 ± 0.4 | 38.8 ± 0.4 |  |
| CB1C/C1=C/O | 14.0 ± 0.4 | 54.8 ± 0.5 | [1,3] hydrogen shift |


Reactions of CN(O)[C@H](F)[C@@H](O)P

| product | reaction energy (kcal/mol) | barrier (kcal/mol) | kind |
|---|---|---|---|
| CN(O)C(F)C=P.O | 12.1 ± 0.6 | 53.3 ± 0.6 | loss of water |
| C=N[C@H](F)[C@@H](O)P.O | -21.5 ± 0.6 | 61.4 ± 0.6 | loss of water |
| C/N=C(\F)C(O)P.O | -29.3 ± 0.6 | 65.3 ± 0.6 | loss of water |
| C/N=C(/F)C(O)P.O | -21.6 ± 0.6 | 68.2 ± 0.6 | loss of water |


Reactions of N=CC#CCS.O=COC=O

| product | reaction energy (kcal/mol) | barrier (kcal/mol) | kind |
|---|---|---|---|
| N=CC(=C=CS)C(O)OC=O | -17.2 ± 0.8 | 33.8 ± 0.8 | addition |
| O=COC(O)/N=C/C#CCS | -11.7 ± 0.8 | 34.4 ± 0.8 | addition |
| N=CC#CCSC=O.O=CO | -7.9 ± 0.8 | 37.2 ± 0.8 |  |
| N=C=C=C(CS)C(O)OC=O | -8.3 ± 0.8 | 40.1 ± 0.8 | addition |
| O=COC1ONC=C=C1CS | 40.4 ± 0.8 | 52.6 ± 0.8 | [4+2] cycloaddition |
| O=COC(=O)NC=C=CCS | -33.3 ± 0.8 | 61.9 ± 0.8 | addition |


Reactions of N=C([SiH3])PN.S=C=C1OCP1

| product | reaction energy (kcal/mol) | barrier (kcal/mol) | kind |
|---|---|---|---|
| N=C([SiH2]S/C=C1/OCP1)PN | -58.4 ± 0.8 | 12.7 ± 0.8 | addition |


Reactions of O=C(CN=S)C(=O)[N+]1(O)[BH2-]S1

| product | reaction energy (kcal/mol) | barrier (kcal/mol) | kind |
|---|---|---|---|
| O=C1C=NSC1(O)[N+]1(O)[BH2-]S1 | -31.2 ± 2.1 | 27.5 ± 2.2 |  |
| O=C(C[NH+]=S)C(=O)[N+]1([O-])[BH2-]S1 | 20.7 ± 2.1 | 33.2 ± 2.1 | [1,6] hydrogen shift |
| O=C1C(O)(CN=S)O[N+]12[BH2-]S2 | 2.0 ± 2.1 | 48.4 ± 2.2 |  |
| O=C(/C=N/S)C(=O)[N+]1(O)[BH2-]S1 | -18.8 ± 2.1 | 48.5 ± 2.1 | [1,3] hydrogen shift |